Calculated reactions, lowest barriers found (gas phase, electronic energies; relative to the pair in contact; products in contact)

Reactions of C=[NH2+].c1c[nH]c(-c2cccs2)c1
- C1=[NH+]C(c2cccs2)=CC1.C=N: reaction energy 13.9 ± 0.8 kcal/mol; Ea = 17.5 ± 0.8 kcal/mol  (hydrogen transfer between molecules)
- C[NH2+]C1C=CN=C1c1cccs1: reaction energy 7.2 ± 0.8 kcal/mol; Ea = 59.5 ± 0.8 kcal/mol  (addition)

Reactions of C=[NH2+].c1c[nH]c(-c2ccncc2)c1
- NCC1C=[N+]=CC=C1c1ccc[nH]1: reaction energy -0.2 ± 0.9 kcal/mol; Ea = 7.8 ± 0.9 kcal/mol  (addition)
- C1=CC(c2ccncc2)[NH+]=C1.C=N: reaction energy 12.1 ± 0.9 kcal/mol; Ea = 17.3 ± 0.9 kcal/mol  (hydrogen transfer between molecules)
- C1=N[C@H]2C=C(c3ccc[nH]3)[C@@H]1[NH2+]C2: reaction energy 3.7 ± 0.9 kcal/mol; Ea = 22.2 ± 1.0 kcal/mol  ([4+2] cycloaddition)

Reactions of C=[NH2+].Cc1ccc[nH]1
- C=N.CC1=CC=C[NH2+]1: reaction energy 11.6 ± 0.6 kcal/mol; Ea = 12.2 ± 0.6 kcal/mol  (hydrogen transfer between molecules)
- C=N.CC1C=CC=[NH+]1: reaction energy 9.4 ± 0.6 kcal/mol; Ea = 15.4 ± 0.6 kcal/mol  (hydrogen transfer between molecules)

Reactions of C=[NH2+].c1cc[nH]c1
- NCC1C=CC=[NH+]1: reaction energy -9.7 ± 0.5 kcal/mol; Ea = 1.0 ± 0.5 kcal/mol  (addition)
- NC[NH+]1C=CC=C1: reaction energy 7.7 ± 0.5 kcal/mol; Ea = 10.8 ± 0.5 kcal/mol  (addition)
- C1=CC[NH+]=C1.C=N: reaction energy -0.2 ± 0.5 kcal/mol; Ea = 15.6 ± 0.5 kcal/mol  (hydrogen transfer between molecules)

Reactions of C=[NH2+].Sc1ccc[nH]1
- NCC1(S)C=CC=[NH+]1: reaction energy -7.5 ± 0.6 kcal/mol; Ea = 1.8 ± 0.6 kcal/mol  (addition)
- NC[NH+]1C=CC=C1S: reaction energy 7.3 ± 0.6 kcal/mol; Ea = 9.4 ± 0.6 kcal/mol  (addition)
- CN.S=C1C=CC=[NH+]1: reaction energy 15.0 ± 0.6 kcal/mol; Ea = 16.7 ± 0.6 kcal/mol  (hydrogen transfer between molecules)

Reactions of C=[NH2+].N#CCc1ccc[nH]1
- N#CCC1=[NH+]C(CN)C=C1: reaction energy -5.5 ± 0.7 kcal/mol; Ea = 4.5 ± 0.7 kcal/mol  (addition)

Reactions of C=[O+]C.FC(F)(F)c1ccc[nH]1
- COCF.FC(F)=C1C=CC=[NH+]1: reaction energy -8.0 ± 0.8 kcal/mol; Ea = 7.5 ± 0.8 kcal/mol  (halogen transfer)

Reactions of C=[O+]C.FC(F)(F)Oc1ccc[nH]1
- C=O.C[O+](c1ccc[nH]1)C(F)(F)F: reaction energy 10.9 ± 0.9 kcal/mol; Ea = 18.4 ± 0.9 kcal/mol  (substitution at carbon)